Isomers, calculated energies in kcal/mol (electronic energies, gas phase; best shapes found; ±0.7 kcal/mol)

CS(=O)C1=C([O-])C=CC(=O)C1F  0
CS(=O)C1=CC(=O)C=CC1([O-])F  1
CS(=O)C1=CC(=O)C(F)C=C1[O-]  4
CS(=O)C1=CC([O-])(F)C=CC1=O  5

CC[C@]12OC[C@@H](N)[C@H]1S2  0
CCC1=C(S)C(N)CO1  1
CC/C(OC)=C(\S)C=N  17
CC/C(=C\S)OCC=N  20

CC[C@H]1C[C@@H](C)[C@@](C)(O)N1  0
CC[C@H](N)C[C@@H](C)C(C)=O  4
C/C=C/C[C@@H](C)[C@](C)(N)O  15

C[C@H]1NCCC[C@@]1(C)C#N  0
C[C@H]1N[C@@H]2CC[C@@]1(C)C2=N  13
C/C=N/CCCC(C)C#N  14
C=N[C@H](C)[C@](C)(C#N)CC  18
C=CC[C@@](C)(C#N)[C@@H](C)N  18
C=CNCCCC(C)C#N  19
C[C@H]1N[C@@H]2CC[C@@]1(C)[C]N2  41
C/C=N/CCCC(C)=C=N  42
C=CNCCCC(C)=C=N  47
C=CCNC(C)C(C)=C=N  51
C[C@H]1N2CCC[C@@]1(C)[C]N2  60